Calculated start, saddle point and product (gas phase, electronic energies; ±0.6 kcal/mol)

[N-]=[N+]=NCCCCO → N#N.N=CCCCO (loss of nitrogen)

Reactant (Å):
C -0.3 -0.7 -0.3
C 1.0 -0.1 -0.7
N 1.4 -0.6 -2.1
N 1.6 -1.8 -2.2
N 1.9 -2.9 -2.4
C -0.7 -0.3 1.1
C -0.9 1.2 1.2
O -1.8 1.6 0.3
H -1.1 -0.5 -1.0
H -0.2 -1.8 -0.3
H 1.9 -0.4 -0.0
H 1.0 0.9 -0.8
H -1.6 -0.8 1.4
H 0.1 -0.6 1.9
H 0.1 1.8 1.1
H -1.2 1.5 2.3
H -2.0 2.5 0.4

Transition state (Å), 41.4 kcal/mol above it:
C -0.3 -0.7 -0.2
C 1.0 -0.2 -0.7
N 1.4 -0.4 -2.0
N 1.7 -2.3 -2.2
N 2.0 -3.2 -2.7
C -0.7 -0.2 1.2
C -0.9 1.3 1.2
O -1.9 1.6 0.3
H -1.1 -0.5 -0.9
H -0.2 -1.8 -0.2
H 1.8 -0.2 0.1
H 0.9 0.9 -1.0
H -1.6 -0.7 1.5
H 0.1 -0.5 1.9
H 0.1 1.8 1.0
H -1.2 1.6 2.3
H -2.0 2.6 0.4

Product (Å), at -51.8 kcal/mol:
C -0.3 -0.4 -0.1
C 1.0 0.3 -0.5
N 1.1 1.1 -1.5
N 2.3 -5.2 -2.7
N 2.6 -6.0 -3.4
C -0.7 0.1 1.3
C -1.2 1.5 1.3
O -2.4 1.7 0.6
H -1.1 -0.1 -0.8
H -0.2 -1.4 -0.1
H 1.9 0.0 0.1
H 2.0 1.4 -1.6
H -1.6 -0.5 1.6
H 0.1 -0.1 2.0
H -0.4 2.2 0.9
H -1.3 1.8 2.4
H -2.5 2.6 0.4

Bond lengths, start to saddle to product (Å; atoms in order): C2–H12 1.09, 1.12, 1.89; N3–N4 1.23, 1.91, 6.53; N3–H12 2.04, 1.76, 1.02


C=C(OC)C(=C)SS → C=C(OC)C(C)=S=S ([1,4] hydrogen shift)

Reactant (Å):
C 1.0 1.2 -1.1
C 0.4 0.7 -0.0
O 1.1 0.3 1.1
C 1.3 -1.1 1.2
C -1.1 0.4 0.1
C -1.7 0.3 1.3
S -2.1 0.4 -1.4
S -1.3 -1.3 -2.3
H 2.0 1.4 -1.1
H 0.4 1.6 -1.9
H 1.8 -1.2 2.2
H 0.4 -1.6 1.2
H 1.9 -1.4 0.4
H -1.1 0.5 2.2
H -2.8 0.1 1.3
H -0.4 -0.7 -3.0

Transition state (Å), 26.4 kcal/mol above it:
C -1.0 -1.3 0.7
C -0.2 -0.3 0.4
O 0.9 0.1 1.0
C 1.4 -0.8 2.0
C -0.5 0.6 -0.7
C 0.4 1.3 -1.4
S -2.1 0.6 -1.3
S -1.8 1.6 -3.1
H -1.9 -1.5 0.1
H -0.8 -2.0 1.6
H 2.3 -0.4 2.4
H 0.6 -0.8 2.9
H 1.5 -1.8 1.7
H 0.3 2.4 -1.7
H 1.5 1.1 -1.2
H -0.3 1.2 -2.7

Product (Å), at -3.8 kcal/mol:
C -1.0 -1.4 0.6
C -0.3 -0.3 0.3
O 0.8 0.2 1.0
C 1.1 -0.6 2.2
C -0.5 0.5 -0.9
C 0.6 1.2 -1.6
S -2.1 0.8 -1.3
S -2.2 1.8 -2.9
H -1.7 -1.7 -0.1
H -0.8 -2.0 1.5
H 2.0 -0.1 2.6
H 0.3 -0.6 2.9
H 1.4 -1.6 1.9
H 0.4 2.3 -1.7
H 1.6 1.0 -1.1
H 0.6 0.8 -2.6

Bond lengths, start to saddle to product (Å; atoms in order): S8–H16 1.34, 1.64, 3.01; C6–H16 4.64, 1.47, 1.09